Computed activation energies (gas phase, no zero-point energy; relative to separate molecules; from a machine-learned potential, ±3 kJ/mol)

reactant: N=C=[C:4]=C[O:3][CH2:2][CH3:1]
product: N=C=[CH:4]C=[O:3].[CH2:1]=[CH2:2]
bonds: broken C1-H5, C2-O3; formed C4-H5
barrier: 205 kJ/mol

reactant: CC[O:1][CH:2]=C=C=[NH:3]
product: C(C#[N:3])#[CH:2].CC[OH:1]
bonds: broken O1-C2, N3-H4; formed O1-H4
barrier: 211 kJ/mol

reactant: C[CH2:1][O:2][CH:3]=C=[C:4]=N
product: C[CH:1]=[O:2].N=[CH:4]C#[CH:3]
bonds: broken C1-H5, O2-C3; formed C4-H5
barrier: 222 kJ/mol

reactant: C[CH2:1][O:2]C=[C:3]=C=N
product: C[CH2:1][C:3](=C=N)C=[O:2]
bonds: broken C1-O2; formed C1-C3
barrier: 238 kJ/mol

reactant: CCOC=[C:1]=C=[NH:2]
product: CCO/C=[CH:1]\C#[N:2]
bonds: broken N2-H3; formed C1-H3
barrier: 293 kJ/mol

reactant: C=[C:1]=CC#[C:2]F.C[C:3](P(O)O)=[O:4]
product: C=[C:1]1C=C=[C:2](F)[C:3](C)(P(O)O)[O:4]1
bonds: formed C1-O4, C2-C3
barrier: 94 kJ/mol

reactant: C=[C:1]=[CH:2]C#CF.OP(O)C([CH3:3])=[O:4]
product: C=[CH:1][CH:2](C#CF)[O:4]C(P(O)O)=[CH2:3]
bonds: broken C3-H5; formed C1-H5, C2-O4
barrier: 168 kJ/mol

reactant: N[N:1]1C(C(=O)CCl)=C[CH2:2]1
product: N/[N:1]=C(/C=[CH2:2])C(=O)CCl
bonds: broken N1-C2
barrier: 77 kJ/mol

reactant: O=C(CCl)C1=[CH:2]CN1[NH2:1]
product: [O-]/C(CCl)=C1/[N+](=[NH:1])C[CH2:2]1
bonds: broken N1-H3; formed C2-H3
barrier: 268 kJ/mol

reactant: NN1CC=C1C(=[O:1])[CH2:2]Cl
product: NN1CC=C1/C([OH:1])=[CH:2]\Cl
bonds: broken C2-H3; formed O1-H3
barrier: 271 kJ/mol

reactant: NN1C(C(CCl)=[O:2])=C[CH2:1]1
product: NN1/C(=C(\CCl)[OH:2])C=[CH:1]1
bonds: broken C1-H3; formed O2-H3
barrier: 347 kJ/mol

reactant: CC[C:1]1=[C:2]2O[C@@](C)([C@H]1C)[C@@H:3]2O
product: CC[C@:1]12[C@H](C)[C@](C)(O[C:2]1)[C@@H:3]2O
bonds: broken C2-C3; formed C1-C3
barrier: 27 kJ/mol

reactant: CC(=[CH2:1])[C@:2]1(N)O[C@:3]1(C)[CH2:4]CS
product: CC([CH3:1])=[C:2](N)O/[C:3](C)=[CH:4]/CS
bonds: broken C2-C3, C4-H5; formed C1-H5
barrier: 200 kJ/mol

reactant: C=C(C)[C@@:1]1([NH2:2])[C@@](C)(CCS)[O:3]1
product: C=C(C)[C:1](C(C)(CCS)[OH:3])=[NH:2]
bonds: broken C1-O3, N2-H4; formed O3-H4
barrier: 247 kJ/mol

reactant: C=C(C)[C@]1(N)[O:1][C@@:2]1(CCS)[CH3:3]
product: C=C(C)C(N)([OH:1])[C:2](CCS)=[CH2:3]
bonds: broken O1-C2, C3-H4; formed O1-H4
barrier: 252 kJ/mol

reactant: C=C(C)[C@]1(N)O[C@]1(C)[CH2:1][CH2:2][SH:3]
product: C=C(C)[C@]1(N)O[C@]1(C)[CH:1]=[CH2:2].[SH2:3]
bonds: broken C1-H4, C2-S3; formed S3-H4
barrier: 325 kJ/mol

reactant: C[C@@H]1[C@@H](F)[C:1]1=O.OC1C[NH:2]O1
product: CC1C(F)[C:1]1([O-])[NH+:2]1CC(O)O1
bonds: formed C1-N2
barrier: -20 kJ/mol